Isomers, calculated energies in kJ/mol (gas phase, no zero-point energy; best shapes found; machine-learned potential, ±2 kJ/mol)

CN1NCCC=C1F  0
C=CC(F)N(C)N=C  46
C=C[C-](F)/[N+](C)=N\C  143